Computed reactions and barriers (electronic energies, gas phase; products apart; from a machine-learned potential, ±0.6 kcal/mol)

reactant: CCO[C:1](OC)([OH:2])[F:3]
product: CCO[C:1](OC)=[O:2].[FH:3]
bonds: broken C1-F3, O2-H4; formed F3-H4
reaction energy: -6 kcal/mol
barrier: 25 kcal/mol

reactant: CC[O:1][C:2](F)(OC)[OH:3]
product: CC[OH:1].CO[C:2](F)=[O:3]
bonds: broken O1-C2, O3-H4; formed O1-H4
reaction energy: +5 kcal/mol
barrier: 42 kcal/mol

reactant: CCO[C:1](F)([OH:2])[O:3]C
product: CCO[C:1](F)=[O:2].C[OH:3]
bonds: broken C1-O3, O2-H4; formed O3-H4
reaction energy: +5 kcal/mol
barrier: 42 kcal/mol

reactant: CO[C:3](O)([O:2][CH2:1]C)[F:4]
product: CO[C:3](O)=[O:2].C[CH2:1][F:4]
bonds: broken C1-O2, C3-F4; formed C1-F4
reaction energy: -4 kcal/mol
barrier: 69 kcal/mol

reactant: COC(O)(F)[O:3][CH2:2][CH3:1]
product: COC(O)(F)[OH:3].[CH2:1]=[CH2:2]
bonds: broken C1-H4, C2-O3; formed O3-H4
reaction energy: +18 kcal/mol
barrier: 71 kcal/mol

reactant: CCO[C:1](O)([F:2])[O:3][CH3:4]
product: CCO[C:1](O)=[O:3].[F:2][CH3:4]
bonds: broken C1-F2, O3-C4; formed F2-C4
reaction energy: -3 kcal/mol
barrier: 82 kcal/mol